Computed activation energies (gas phase, electronic energies; relative to the pair in contact; ±3 kJ/mol)

{"reactant": "O=C/C=C\\CO.[C-]#N", "reactions_kj_mol": [{"product": "C#N.[O-]/C=C\\C=C/O", "barrier": 54, "type": "hydrogen transfer between molecules"}]}

{"reactant": "O=C/C=C/C(F)F.[C-]#N", "reactions_kj_mol": [{"product": "N#CC(/C=C\\[O-])C(F)F", "barrier": 17, "type": "addition"}, {"product": "N#CC(C=O)[CH-]C(F)F", "barrier": 61, "type": "addition"}]}

{"reactant": "CC#C/C=C/C=O.[CH2-]C#N", "reactions_kj_mol": [{"product": "C=C=C=C/C=C/[O-].CC#N", "barrier": 21, "type": "hydrogen transfer between molecules"}, {"product": "CC#N.C[C-]=C=C=CC=O", "barrier": 35, "type": "hydrogen transfer between molecules"}, {"product": "C/[C-]=C(/C=C/C=O)CC#N", "barrier": 39, "type": "addition"}, {"product": "CC#C/C=C/[C-]=O.CC#N", "barrier": 86, "type": "hydrogen transfer between molecules"}]}

{"reactant": "O=C/C=C\\Br.[CH2-]C#N", "reactions_kj_mol": [{"product": "N#CC/C=C\\C=O.[Br-]", "barrier": 1, "type": "substitution at carbon"}, {"product": "C#CC=O.CC#N.[Br-]", "barrier": 18, "type": "loss of bromide"}, {"product": "CC#N.O=C/C=[C-]\\Br", "barrier": 28, "type": "hydrogen transfer between molecules"}]}